Computed reactions, easiest found (gas phase, electronic energies; reactants and products apart; closed-shell steps only; from a machine-learned potential)

Start: OB1CCC(CP)N1
- O[BH-]1CCC(CP)=[NH+]1: activation energy 72.9 ± 0.6 kcal/mol   ΔE 32.4 ± 0.6 kcal/mol  (hydrogen shift)
- NB(O)CC/C=C/P: activation energy 74.4 ± 0.6 kcal/mol   ΔE 9.1 ± 0.6 kcal/mol
- O[B-]12CC1C(CP)[NH2+]2: activation energy 90.3 ± 0.6 kcal/mol   ΔE 59.1 ± 0.6 kcal/mol
- NB(O)C/C=C/CP: activation energy 94.1 ± 0.6 kcal/mol   ΔE 7.6 ± 0.6 kcal/mol
- CCC(CP)/N=B\O: activation energy 95.4 ± 0.6 kcal/mol   ΔE 35.1 ± 0.6 kcal/mol
- OB1CCC(CP)=N1.[H][H]: activation energy 101.4 ± 0.6 kcal/mol   ΔE 35.4 ± 0.6 kcal/mol  (loss of hydrogen)
- CCB(O)/N=C/CP: activation energy 112.0 ± 0.6 kcal/mol   ΔE 21.0 ± 0.6 kcal/mol
- CCB(O)/N=C\CP: activation energy 112.8 ± 0.6 kcal/mol   ΔE 21.5 ± 0.6 kcal/mol
- CC1CCB(O)N1P: activation energy 112.8 ± 0.6 kcal/mol   ΔE -5.7 ± 0.6 kcal/mol

---

Start: OC(Br)CCS
- Br.O=CCCS: activation energy 32.0 ± 0.5 kcal/mol   ΔE 12.6 ± 0.5 kcal/mol  (loss of hydrogen bromide)
- Br.O/C=C/CS: activation energy 40.3 ± 0.4 kcal/mol   ΔE 21.2 ± 0.5 kcal/mol  (loss of hydrogen bromide)
- Br.O/C=C\CS: activation energy 42.2 ± 0.5 kcal/mol   ΔE 19.9 ± 0.4 kcal/mol  (loss of hydrogen bromide)
- OC(CS)CBr: activation energy 70.8 ± 0.5 kcal/mol   ΔE 0.3 ± 0.4 kcal/mol
- C=CC(O)Br.S: activation energy 77.1 ± 0.4 kcal/mol   ΔE 22.8 ± 0.4 kcal/mol  (loss of hydrogen sulfide)
- O.SC/C=C/Br: activation energy 78.3 ± 0.4 kcal/mol   ΔE 18.9 ± 0.4 kcal/mol  (loss of water)
- C=S.CC(O)Br: activation energy 87.2 ± 0.4 kcal/mol   ΔE 26.5 ± 0.4 kcal/mol
- O.SC/C=C\Br: activation energy 87.7 ± 0.4 kcal/mol   ΔE 17.2 ± 0.4 kcal/mol  (loss of water)
- C[C@H](S)[C@H](O)Br: activation energy 95.2 ± 0.4 kcal/mol   ΔE -3.3 ± 0.4 kcal/mol

---

Start: C=CC(=C=C=O)C(C)N
- CC1[NH2+]CC=C1C#C[O-]: activation energy 34.2 ± 0.6 kcal/mol   ΔE 19.5 ± 0.6 kcal/mol  (ring closure (ring of 5))
- C=C[C@]1(C=C=O)N[C@H]1C: activation energy 53.5 ± 0.6 kcal/mol   ΔE 1.3 ± 0.6 kcal/mol
- C=CC#CC=O.CC=N: activation energy 54.8 ± 0.6 kcal/mol   ΔE 24.1 ± 0.6 kcal/mol
- C=C[C@]1(C=C=O)C[C@H]1N: activation energy 59.3 ± 2.2 kcal/mol   ΔE -0.2 ± 0.6 kcal/mol
- C=CC#CC=O.C=CN: activation energy 60.2 ± 0.6 kcal/mol   ΔE 27.1 ± 0.6 kcal/mol
- CC=C=C=C=O.CC=N: activation energy 60.7 ± 0.7 kcal/mol   ΔE 26.4 ± 0.6 kcal/mol

---

Start: N=CCN=N
- C=CN.N#N: activation energy 13.5 ± 0.4 kcal/mol   ΔE -54.6 ± 0.3 kcal/mol  (loss of nitrogen)
- C1CN1.N#N: activation energy 40.9 ± 0.4 kcal/mol   ΔE -37.6 ± 0.4 kcal/mol  (loss of nitrogen)
- C#N.C=NN: activation energy 42.2 ± 0.4 kcal/mol   ΔE 4.0 ± 0.4 kcal/mol  (loss of hydrogen cyanide)

---

Start: C=C(C)CN.C[C@H]1N[C@]1(N)S
- C[C@H](CN)CS[C@@]1(N)N[C@@H]1C: activation energy 60.9 ± 0.8 kcal/mol   ΔE -23.1 ± 0.8 kcal/mol  (addition)
- C[C@@H](CN)CN1[C@H](C)[C@@]1(N)S: activation energy 65.4 ± 0.8 kcal/mol   ΔE -17.6 ± 0.8 kcal/mol  (addition)

---

Start: C=C([C@H](S)Cl)[C@H](C)NN
- C=C(C=S)C(C)NN.Cl: activation energy 35.1 ± 0.7 kcal/mol   ΔE 12.6 ± 0.6 kcal/mol  (loss of hydrogen chloride)
- C/C=C(/C)C(S)Cl.N=N: activation energy 48.7 ± 0.6 kcal/mol   ΔE 16.9 ± 0.6 kcal/mol
- C[C@H](NN)[C@@]1(C)S[C@@H]1Cl: activation energy 50.7 ± 0.6 kcal/mol   ΔE -5.2 ± 0.6 kcal/mol
- C/C(NN)=C(/C)C(S)Cl: activation energy 69.7 ± 0.6 kcal/mol   ΔE -2.7 ± 0.6 kcal/mol
- C[C@@H]1NN[C@]1(C)[C@H](S)Cl: activation energy 74.8 ± 0.7 kcal/mol   ΔE 2.9 ± 0.6 kcal/mol

---

Start: C[C@]1(F)PCC=C[C@H]1Cl
- CC1(F)C=CC=CP1.Cl: activation energy 43.9 ± 0.6 kcal/mol   ΔE 15.0 ± 0.6 kcal/mol  (loss of hydrogen chloride)
- CC1=PCC=CC1Cl.F: activation energy 54.3 ± 0.6 kcal/mol   ΔE 8.5 ± 0.6 kcal/mol  (loss of hydrogen fluoride)
- CC1(F)C=C=CCP1.Cl: activation energy 61.9 ± 0.6 kcal/mol   ΔE 49.8 ± 0.6 kcal/mol  (loss of hydrogen chloride)
- C=C1PCC=CC1Cl.F: activation energy 62.1 ± 0.6 kcal/mol   ΔE 12.2 ± 0.6 kcal/mol  (loss of hydrogen fluoride)

---

Start: C=COC(=O)CBr
- O=CCC(=O)CBr: activation energy 51.6 ± 0.5 kcal/mol   ΔE -1.2 ± 0.5 kcal/mol  ([1,3] shift of a group)
- C#C.O=C(O)CBr: activation energy 61.2 ± 0.5 kcal/mol   ΔE 29.4 ± 0.5 kcal/mol  (loss of acetylene)
- CC=O.O=C=CBr: activation energy 67.1 ± 0.5 kcal/mol   ΔE 30.6 ± 0.5 kcal/mol  (loss of acetaldehyde)
- C=CO/C(O)=C\Br: activation energy 71.4 ± 0.5 kcal/mol   ΔE 26.4 ± 0.5 kcal/mol  ([1,3] hydrogen shift)
- C=CO.O=C=CBr: activation energy 79.0 ± 0.5 kcal/mol   ΔE 39.9 ± 0.5 kcal/mol